Computed reactions and their energies (gas phase, no zero-point energy; reactants and products apart; closed-shell steps only)

{
  "reactant": "C=C(C)[C@@]1(N)C[C@H](C)CN1C",
  "reactions_kj_mol": [
    {
      "product": "C=C(C)C(=N)N(C)CC(C)C",
      "reaction_energy": 8,
      "error": 3
    }
  ]
}

{
  "reactant": "CSC1=CNC1=O",
  "reactions_kj_mol": [
    {
      "product": "CSC(=C=O)C=N",
      "reaction_energy": -35,
      "error": 2,
      "type": "ring opening"
    },
    {
      "product": "C#CSC.N=C=O",
      "reaction_energy": 38,
      "error": 2,
      "type": "retro-[2+2] cycloaddition"
    },
    {
      "product": "CSC1=CN=C1O",
      "reaction_energy": 135,
      "error": 2,
      "type": "[1,3] hydrogen shift"
    }
  ]
}

{
  "reactant": "CO[C@@H]1CC[C@@]12CO2",
  "reactions_kj_mol": [
    {
      "product": "CO[C@@H]1CC[C@@H]1C=O",
      "reaction_energy": -95,
      "error": 1
    },
    {
      "product": "COC1CC=C1CO",
      "reaction_energy": -34,
      "error": 1
    }
  ]
}

{
  "reactant": "CN(C)C(O)O.COC#CBr",
  "reactions_kj_mol": [
    {
      "product": "CO/C(=C\\Br)OC(O)N(C)C",
      "reaction_energy": -196,
      "error": 3,
      "type": "addition"
    }
  ]
}